Calculated reaction path (gas phase, electronic energies; machine-learned potential, ±0.6 kcal/mol)

C=C(C)CC(=O)SCO → C=C(C)CC(O)=S.C=O (loss of formaldehyde)

Reactant (Å):
C -1.20 -0.59 0.01
C -0.02 -0.20 -0.85
O 0.99 -0.86 -0.92
S -0.25 1.29 -1.76
C 1.42 1.37 -2.50
C -0.90 -0.33 1.47
C 0.08 -1.25 2.13
C -1.47 0.69 2.11
O 1.68 0.33 -3.39
H -1.38 -1.65 -0.15
H -2.09 -0.03 -0.29
H 2.12 1.40 -1.67
H 1.45 2.30 -3.05
H 1.03 -1.25 1.60
H -0.29 -2.28 2.09
H 0.25 -0.98 3.16
H -1.25 0.89 3.15
H -2.17 1.35 1.61
H 1.75 -0.47 -2.84

Transition state (Å), 24.9 kcal/mol above it:
C -1.29 -0.57 -0.03
C -0.22 -0.07 -0.96
O 0.76 -0.87 -1.15
S -0.37 1.46 -1.63
C 1.71 1.40 -2.60
C -0.88 -0.36 1.41
C 0.19 -1.26 1.96
C -1.47 0.59 2.14
O 1.91 0.20 -2.97
H -1.43 -1.64 -0.23
H -2.22 -0.04 -0.23
H 2.15 1.77 -1.67
H 1.52 2.16 -3.36
H 1.10 -1.18 1.37
H -0.13 -2.31 1.90
H 0.41 -1.02 2.99
H -1.19 0.75 3.17
H -2.24 1.22 1.73
H 1.42 -0.49 -1.94

Product (Å), at +16.0 kcal/mol:
C -1.51 -0.54 0.18
C -0.57 0.10 -0.81
O 0.37 -0.74 -1.21
S -0.68 1.66 -1.29
C 2.36 1.44 -3.21
C -0.97 -0.45 1.59
C 0.24 -1.27 1.91
C -1.56 0.34 2.49
O 2.31 0.28 -2.84
H -1.63 -1.58 -0.10
H -2.47 -0.03 0.12
H 1.58 2.15 -2.95
H 3.21 1.78 -3.82
H 1.09 -0.99 1.27
H 0.05 -2.33 1.72
H 0.54 -1.14 2.95
H -1.18 0.41 3.50
H -2.43 0.93 2.24
H 0.99 -0.29 -1.82

Bond lengths, start to saddle to product (Å; atoms in order): S4-C5 1.83, 2.30, 3.61; O9-H19 0.96, 1.34, 1.76; O3-H19 2.11, 1.09, 0.98